Calculated relative energies of isomers, kcal/mol (electronic energies, gas phase; best shapes found; machine-learned potential, ±0.6 kcal/mol)

C[Si](C)(C)/C=C/C(CC=O)CC(=O)O < C=COC(/C=C/CC(=O)O)[Si](C)(C)C < C[Si](C)(C)C1C=C(CC(=O)O)C[CH-][OH+]1
0, 20, 85

---

C=CN(CF)CC(C)=O < C=C1CN(CF)CCO1 < C=C(C)OCC/N=C/F ≈ C=C(C)OCC/N=C\F < C=CN(CF)CC(=C)O < C=C=CN(CF)CCO < C#CCN(CF)CCO
0, 6, 10, 10, 11, 30, 35